Easiest reactions found, calculated (gas phase, electronic energies; reactants and products apart; closed-shell steps only)

C1=CC(C2CC2)C=CC1

| product | barrier (eV) | reaction energy (eV) |
|---|---|---|
| C1=C(C2CC2)C[C@@H]2C[C@H]12 | 2.86 ± 0.02 | 0.40 ± 0.02 |
| C1=C[C@@H]2[C@H](C1)[C@@H]2C1CC1 | 2.87 ± 0.02 | 0.55 ± 0.02 |
| C=C(C)C1C=CCC=C1 | 3.19 ± 0.09 | -0.37 ± 0.02 |
| C=CCC1C=CC=CC1 | 3.20 ± 0.02 | -0.25 ± 0.02 |
| C1CC1.c1ccccc1 | 3.26 ± 0.02 | -0.46 ± 0.02 |
| C1=C[C@@H]2C[C@H](C1)[C@H]1C[C@H]12 | 4.73 ± 0.02 | -0.53 ± 0.02 |

---

CO[C@H]1C=C[C@@H](CO)C=C1

| product | barrier (eV) | reaction energy (eV) |
|---|---|---|
| C=O.OCC1C=CC=CC1 | 1.98 ± 0.02 | 0.39 ± 0.02 |
| C=O.COC1C=CC=CC1 | 2.03 ± 0.02 | 0.81 ± 0.02 |
| CO[C@@H]1[C@@H]2C=C(CO)C[C@@H]21 | 2.55 ± 0.02 | 0.41 ± 0.02 |
| C=O.COC1C=CCC=C1 | 3.92 ± 0.02 | 0.82 ± 0.02 |

---

COC[C@H]1C=C[C@H](C)C=C1

| product | barrier (eV) | reaction energy (eV) |
|---|---|---|
| COC.Cc1ccccc1 | 2.87 ± 0.02 | -0.46 ± 0.02 |
| C.COCc1ccccc1 | 2.99 ± 0.02 | -0.64 ± 0.02 |
| C.C[C@H]1C=C[C@H](C=O)C=C1 | 3.97 ± 0.09 | -0.04 ± 0.02 |

---

C#COC(C)=S.C1=C2CN2CC1

| product | barrier (eV) | reaction energy (eV) |
|---|---|---|
| C#CO[C@@]1(C)S[C@@H]2CCN3C[C@]231 | 0.71 ± 0.04 | -1.32 ± 0.04 |